Calculated barriers (gas phase, no zero-point energy; relative to separate molecules; from a machine-learned potential)

reactant: CN1C=NC2CN2CC1
product: CN1C/C=N\C/C=N\C1
barrier: 42.5 ± 0.6 kcal/mol

reactant: CN1C=NC2CN2CC1
product: CN1CC/N=C\C=N/C1
barrier: 47.8 ± 0.7 kcal/mol

reactant: CN1C=NC2CN2CC1
product: CC1=NCCN(C)C=N1
barrier: 60.1 ± 2.1 kcal/mol

reactant: CN1C=NC2CN2CC1
product: C/N=C/N=C/CN1CC1
barrier: 86.2 ± 0.6 kcal/mol


reactant: CC1=CC(=O)C=CC1=O.Cl
product: CC1=CC(=O)C=CC1(O)Cl
barrier: 25.6 ± 0.7 kcal/mol

reactant: CC1=CC(=O)C=CC1=O.Cl
product: CC1=CC(=O)CC(Cl)C1=O
barrier: 46.2 ± 0.7 kcal/mol

reactant: CC1=CC(=O)C=CC1=O.Cl
product: CC1=CC(=O)C(Cl)CC1=O
barrier: 46.4 ± 0.7 kcal/mol

reactant: CC1=CC(=O)C=CC1=O.Cl
product: C/C=C/C(=O)/C=C\C(=O)Cl
barrier: 56.1 ± 0.7 kcal/mol


reactant: O=C1C=CC(=O)C(F)=C1.O=[N+]([O-])O
product: O=C1C(F)=CC(=O)[C@@H]2ON(O)O[C@H]12
barrier: 31.8 ± 0.9 kcal/mol

reactant: O=C1C=CC(=O)C(F)=C1.O=[N+]([O-])O
product: O=C1C=CC(=O)[C@@]2(F)ON(O)O[C@@H]12
barrier: 34.3 ± 0.9 kcal/mol

reactant: O=C1C=CC(=O)C(F)=C1.O=[N+]([O-])O
product: O=C1C(F)=CC(=O)[C@@H]2O[C@H]12.O=NO
barrier: 49.8 ± 2.2 kcal/mol